Isomers, calculated energies in kcal/mol (electronic energies, gas phase; best shapes found; machine-learned potential, ±0.6 kcal/mol)

O=S([O-])Cc1cccs1  0
[O-]/S(O)=C/c1cccs1  27
[O-]/S(O)=C\c1cccs1  28
O=S(O)CC#C/C=C\[S-]  37
O=S1C/C(=C\C=C/[S-])O1  41
O=S1CC2=C[CH-]C(O1)S2  69